Loss of propene: 5 computed examples (gas phase, no zero-point energy; products apart; closed-shell steps only; from a machine-learned potential)

(barrier, reaction energy; kcal/mol)
- C=C=N/C(=C/CN)OC(=C)C → C=C=NC(=O)/C=C/N.C=CC: 58.1 ± 2.2, -5.5 ± 0.8
- C=C(C)C(N)[SiH3] → C=CC.N=C[SiH3]: 81.4 ± 2.0, 24.4 ± 0.4
- C/C=C/C(O)(CO)N(C)CCl → C=CC.CN(CCl)C(=O)CO: 81.1 ± 0.8, 0.8 ± 0.8
- CC(C)C(O)C=O → C=CC.O/C=C/O: 63.9 ± 0.3, 39.7 ± 0.3
- CC(C)C1C=N1 → C1=CN1.C=CC: 73.3 ± 0.4, 60.6 ± 0.4